Calculated reactions, lowest barriers found (gas phase, electronic energies; reactants and products apart; closed-shell steps only)

Reactant: C=C/C(=C\Cl)CO
Product: OCC1=CCC1Cl
Reaction energy: 8.0 ± 0.5 kcal/mol
Barrier: 53.7 ± 0.5 kcal/mol

Reactant: C=C/C(=C\Cl)CO
Product: C=O.CC=C=CCl
Reaction energy: 34.9 ± 0.5 kcal/mol
Barrier: 59.9 ± 0.5 kcal/mol

Reactant: C=C/C(=C\Cl)CO
Product: C/C=C1\[C@@H](O)[C@@H]1Cl
Reaction energy: 20.7 ± 0.5 kcal/mol
Barrier: 70.5 ± 2.1 kcal/mol

Reactant: C=C/C(=C\Cl)CO
Product: Cl/C=C1\CCOC1
Reaction energy: -6.3 ± 0.5 kcal/mol
Barrier: 73.3 ± 0.5 kcal/mol

Reactant: C=C/C(=C\Cl)CO
Product: CC1OC/C1=C/Cl
Reaction energy: 11.5 ± 0.5 kcal/mol
Barrier: 74.5 ± 0.5 kcal/mol

Reactant: C=C/C(=C\Cl)CO
Product: C=C/C=C\Cl.C=O
Reaction energy: 19.4 ± 0.5 kcal/mol
Barrier: 91.7 ± 0.5 kcal/mol

---

Reactant: CS[C@@H](C)[C@@H](C)[C@H](O)[SiH3]
Product: CS[C@@H](C)[C@@H](C)C[SiH2]O
Reaction energy: -45.0 ± 0.6 kcal/mol
Barrier: 58.7 ± 0.7 kcal/mol

Reactant: CS[C@@H](C)[C@@H](C)[C@H](O)[SiH3]
Product: C=C[C@@H](C)[C@H](O)[SiH3].CS
Reaction energy: 25.1 ± 0.7 kcal/mol
Barrier: 73.6 ± 0.7 kcal/mol

Reactant: CS[C@@H](C)[C@@H](C)[C@H](O)[SiH3]
Product: CCC(C)SC.O=C[SiH3]
Reaction energy: 19.6 ± 0.6 kcal/mol
Barrier: 91.6 ± 0.6 kcal/mol

---

Reactant: C=CCO/C=C/OC(F)(F)F
Product: C=CCC(C=O)OC(F)(F)F
Reaction energy: -21.2 ± 0.8 kcal/mol
Barrier: 27.6 ± 0.8 kcal/mol

Reactant: C=CCO/C=C/OC(F)(F)F
Product: C=CC.O=C=COC(F)(F)F
Reaction energy: 15.9 ± 0.8 kcal/mol
Barrier: 48.2 ± 0.8 kcal/mol

Reactant: C=CCO/C=C/OC(F)(F)F
Product: C=C=C.O=CCOC(F)(F)F
Reaction energy: 16.1 ± 0.8 kcal/mol
Barrier: 57.9 ± 0.8 kcal/mol

Reactant: C=CCO/C=C/OC(F)(F)F
Product: FC(F)(F)OC1CC=COC1
Reaction energy: -29.3 ± 0.8 kcal/mol
Barrier: 66.3 ± 0.8 kcal/mol

Reactant: C=CCO/C=C/OC(F)(F)F
Product: C=CC[OH+]/C=[C-]/OC(F)(F)F
Reaction energy: 73.4 ± 0.8 kcal/mol
Barrier: 74.2 ± 0.8 kcal/mol

---

Reactant: CC(=S)C#C/N=C\OC=S
Product: CC(=S)C1=C=N[C@@H]2O[C@@H]2S1
Reaction energy: 1.4 ± 0.7 kcal/mol
Barrier: 35.4 ± 0.7 kcal/mol

Reactant: CC(=S)C#C/N=C\OC=S
Product: CC(=S)/C(C#N)=C/OC=S
Reaction energy: -36.9 ± 0.7 kcal/mol
Barrier: 36.2 ± 0.7 kcal/mol

Reactant: CC(=S)C#C/N=C\OC=S
Product: C=NC#CC(C)=S.O=C=S
Reaction energy: -18.3 ± 0.7 kcal/mol
Barrier: 61.5 ± 0.7 kcal/mol

---

Reactant: C=C[C@@]1(CC)C[C@H](C)CN1C
Product: C/C=C1\CC(C)CN1C.C=C
Reaction energy: 16.8 ± 0.8 kcal/mol
Barrier: 59.8 ± 0.8 kcal/mol

Reactant: C=C[C@@]1(CC)C[C@H](C)CN1C
Product: C=[C-]C1(CC)CC(C)C[NH+]1C
Reaction energy: 62.0 ± 0.8 kcal/mol
Barrier: 81.8 ± 0.8 kcal/mol

---

Reactant: CC=C=C=CC.C[SiH](O)SN
Product: CC=C=C(CC)[Si](C)(O)SN
Reaction energy: -42.4 ± 0.8 kcal/mol
Barrier: 48.5 ± 0.8 kcal/mol

Reactant: CC=C=C=CC.C[SiH](O)SN
Product: CC=C=C(C)[C@@H](C)[Si@H](O)SN
Reaction energy: -27.4 ± 0.8 kcal/mol
Barrier: 66.0 ± 2.1 kcal/mol

---

Reactant: C=C(Cl)CO/C=C/C(F)F
Product: C=C(Cl)CC(C=O)C(F)F
Reaction energy: -17.1 ± 0.7 kcal/mol
Barrier: 31.1 ± 0.7 kcal/mol

Reactant: C=C(Cl)CO/C=C/C(F)F
Product: C#CCO/C=C/C(F)F.Cl
Reaction energy: 32.6 ± 0.7 kcal/mol
Barrier: 78.2 ± 0.7 kcal/mol

Reactant: C=C(Cl)CO/C=C/C(F)F
Product: FC(F)/C=C/O[C@@H]1C[C@@H]1Cl
Reaction energy: 9.5 ± 0.7 kcal/mol
Barrier: 81.0 ± 0.7 kcal/mol

Reactant: C=C(Cl)CO/C=C/C(F)F
Product: C=C=CO/C=C/C(F)F.Cl
Reaction energy: 32.8 ± 0.7 kcal/mol
Barrier: 81.3 ± 0.7 kcal/mol

---

Reactant: C/N=c1\ccoo1.C=C(F)C1=NC1
Product: C=C(F)[C@@]1(N(C)[C@@H]2C=COO2)C=N1
Reaction energy: -5.3 ± 0.9 kcal/mol
Barrier: 40.0 ± 0.9 kcal/mol

Reactant: C/N=c1\ccoo1.C=C(F)C1=NC1
Product: C=N[C@@]1(C[C@@H](F)C2=NC2)C=COO1
Reaction energy: -11.6 ± 0.9 kcal/mol
Barrier: 42.6 ± 0.9 kcal/mol